Lowest calculated barriers found (gas phase, electronic energies; relative to separate molecules; products apart, ions in contact; closed-shell steps only)

SC1(S)CC1.SC1C=NC1
1. SC1CN(SC2(S)CC2)C1; reaction energy -13.4 ± 0.7 kcal/mol; Ea = 73.9 ± 0.8 kcal/mol  (addition)

CCS(=O)(Cl)=[O+]C(C)(C)C
1. CCS(=O)(Cl)=[O+]CC(C)C; reaction energy 8.2 ± 0.7 kcal/mol; Ea = 23.8 ± 0.7 kcal/mol
2. CC=S(=O)=O.C[C+](C)C.Cl; reaction energy 37.7 ± 0.8 kcal/mol; Ea = 61.2 ± 0.7 kcal/mol
3. CC1O[SH]1(=O)Cl.C[C+](C)C; reaction energy 75.0 ± 0.8 kcal/mol; Ea = 106.2 ± 0.7 kcal/mol

CC1(F)SCC1=N
1. C=C1SCC1=N.F; reaction energy 12.8 ± 0.5 kcal/mol; Ea = 55.0 ± 0.5 kcal/mol  (loss of hydrogen fluoride)
2. C=C=N.CC(F)=S; reaction energy 27.3 ± 0.5 kcal/mol; Ea = 61.2 ± 0.5 kcal/mol  (retro-[2+2] cycloaddition)
3. CC(=S)C(=N)CF; reaction energy 4.6 ± 0.5 kcal/mol; Ea = 79.2 ± 2.1 kcal/mol
4. C/C(F)=C(\N)C=S; reaction energy -0.3 ± 0.5 kcal/mol; Ea = 82.1 ± 2.1 kcal/mol
5. CC(F)SCC#N; reaction energy -10.6 ± 0.5 kcal/mol; Ea = 86.8 ± 0.6 kcal/mol
6. CSC(C)(F)C#N; reaction energy -8.1 ± 0.5 kcal/mol; Ea = 87.0 ± 0.5 kcal/mol